Isomers, calculated energies in kcal/mol (gas phase, no zero-point energy; best shapes found; ±0.6 kcal/mol)

CCC[C@]1(C)S[C@H]1C  0.0
CCC[C@H]1CS[C@@H]1C  3.8
C=C(CCC)C(C)S  6.7
CCC[C@]1(C)C[C@H]1S  12.7